CC(C)(C)C1CS1 with 6 partners: lowest calculated barriers found (gas phase, no zero-point energy; reactants and products apart; closed-shell steps only)

| partner | products | barrier (kcal/mol) | reaction energy (kcal/mol) |
|---|---|---|---|
| nitrone | C=CC(C)(C)C.C=[N+](C)O[S-] | 35.6 ± 0.8 | 44.8 ± 0.8 |
| hydroxyborane | CC(C)(C)C1C[OH+][BH2-]S1 | 37.4 ± 0.6 | 0.5 ± 0.6 |
| methylamine | CNCC(S)C(C)(C)C | 45.8 ± 0.6 | -13.4 ± 0.6 |
| vinyl alcohol | C=C[OH+]CC([S-])C(C)(C)C | 66.0 ± 0.7 | 60.4 ± 0.7 |
| ethanol | CCOSC(C)C(C)(C)C | 74.4 ± 2.1 | -3.7 ± 0.7 |
| hydrogen cyanide | CC(C)(C)[C@H]1S[C@H]1C=N | 93.2 ± 0.7 | -8.1 ± 0.6 |